Calculated reactions (gas phase, electronic energies; ±2 kJ/mol)

reaction, barrier (kJ/mol)
C=N/C(O)=N\CCO -> C=NC(=O)NCCO | 140